Computed reactions, easiest found (gas phase, electronic energies; relative to separate molecules; products apart, ions in contact; closed-shell steps only)

reaction, barrier, reaction energy (kJ/mol)
C=CNC(C)F -> C=C/N=C\C.F | 187 ± 2 | 75 ± 2
C=CNC(C)F -> C=C/N=C/C.F | 195 ± 2 | 60 ± 2
C=CNC(C)F -> C=CNC=C.F | 213 ± 2 | 77 ± 2
C=CNC(C)F -> C=CF.CC=N | 267 ± 2 | 107 ± 2
C=CNC(C)F -> C/C=N/C(C)F | 282 ± 2 | -15 ± 2
C=CNC(C)F -> C=CF.C=CN | 346 ± 2 | 120 ± 2
C=CNC(C)F -> C.C=C/N=C\F | 448 ± 2 | 79 ± 2
CN[C@](C)(CO)[C@H](Cl)Br -> C[NH2+]C(C)(CO)[C-](Cl)Br | 243 ± 3 | 205 ± 3
CN[C@](C)(CO)[C@H](Cl)Br -> C/[NH+]=C(\CO)C(C)Cl.[Br-] | 244 ± 3 | 1 ± 3
CN[C@](C)(CO)[C@H](Cl)Br -> C=C(CO)NC.ClCBr | 255 ± 3 | 97 ± 3
CN[C@](C)(CO)[C@H](Cl)Br -> CN/C(C)=C/O.ClCBr | 306 ± 3 | 101 ± 3
CN[C@](C)(CO)[C@H](Cl)Br -> C=O.CN[C@@H](C)[C@H](Cl)Br | 384 ± 3 | 94 ± 3
CN[C@](C)(CO)[C@H](Cl)Br -> C/N=C(\C)C(Cl)Br.CO | 429 ± 3 | 84 ± 3
CN[C@](C)(CO)[C@H](Cl)Br -> C.C/N=C(/CO)C(Cl)Br | 431 ± 3 | 74 ± 3
OCC1(F)CCOC1 -> F.OCC1=COCC1 | 234 ± 2 | 56 ± 2
OCC1(F)CCOC1 -> F.OCC1=CCOC1 | 239 ± 2 | 72 ± 2
OCC1(F)CCOC1 -> F.O/C=C1\CCOC1 | 259 ± 2 | 60 ± 2
OCC1(F)CCOC1 -> OC[C@H]1COC[C@H]1F | 309 ± 2 | 17 ± 2
OCC1(F)CCOC1 -> C=CC(F)(CO)CO | 342 ± 2 | 49 ± 2
OCC1(F)CCOC1 -> O=CC1(F)CCOC1.[H][H] | 394 ± 2 | 119 ± 2
CSN(C)N=S.S=CC1CC=N1 -> CSN(C)N(S)N1C=CC1C=S | 195 ± 4 | 65 ± 4
C1=CC(c2ccccc2)C1 -> C=C/C=C/c1ccccc1 | 119 ± 2 | -61 ± 2
C1=CC(c2ccccc2)C1 -> C=C/C=C\c1ccccc1 | 154 ± 2 | -51 ± 2
C1=CC(c2ccccc2)C1 -> C1=C[C@H]2C=CC=1[C@H]1CC[C@@H]21 | 495 ± 9 | 326 ± 2
C=C(C)CSC(C)(N)CC -> C=C(C)CS.CCC(C)=N | 188 ± 3 | 63 ± 3
C=C(C)CSC(C)(N)CC -> C=C(C)CSC(C)=N.CC | 430 ± 3 | 52 ± 3
C=C(C)CSC(C)(N)CC -> C.C#CCSC(C)(N)CC | 501 ± 3 | 149 ± 3